Computed reactions, easiest found (gas phase, no zero-point energy; reactants and products apart; closed-shell steps only)

# CSCC(C)(C)N(C)CN
  C=C(C)CSC.CNCN   activation energy 288 ± 3 kJ/mol, reaction energy 68 ± 3 kJ/mol
# C#C/N=C\C/N=C/NP
  PN[C@@H]1C=C=N[C@H]2CN21   activation energy 171 ± 3 kJ/mol, reaction energy 94 ± 3 kJ/mol
  C=C=N/C=C/N=C/NP   activation energy 186 ± 3 kJ/mol, reaction energy -69 ± 3 kJ/mol  ([1,5] hydrogen shift)
  C#C/N=C\CN/C=N/P   activation energy 207 ± 3 kJ/mol, reaction energy 3 ± 3 kJ/mol  ([1,3] hydrogen shift)
  C=C=N/C=C\N=C\NP   activation energy 215 ± 3 kJ/mol, reaction energy -62 ± 3 kJ/mol  ([1,5] hydrogen shift)
  C#C[N-]CCN=C=[NH+]P   activation energy 251 ± 9 kJ/mol, reaction energy 243 ± 9 kJ/mol  ([1,4] hydrogen shift)
  C#CNC=C.N#CNP   activation energy 259 ± 3 kJ/mol, reaction energy 65 ± 3 kJ/mol
  PNC1=NCCN=C=C1   activation energy 280 ± 3 kJ/mol, reaction energy -62 ± 3 kJ/mol
# C[C@@H]1C[C@@H](O)SC(O)=C1O
  C[C@H](CC=O)[C@@H](O)C(O)=S   activation energy 142 ± 3 kJ/mol, reaction energy 0 ± 3 kJ/mol
  CC(CC=O)/C(O)=C(/O)S   activation energy 196 ± 3 kJ/mol, reaction energy 37 ± 3 kJ/mol
  C[C@H](C[C@@H](O)S)C(O)=C=O   activation energy 242 ± 3 kJ/mol, reaction energy 96 ± 3 kJ/mol
  CC(C)/C(O)=C(/O)SC=O   activation energy 385 ± 3 kJ/mol, reaction energy 20 ± 3 kJ/mol
# CN1CNC(O)C1
  CN(CN)CC=O   activation energy 168 ± 2 kJ/mol, reaction energy 30 ± 2 kJ/mol
  CN1CC=NC1.O   activation energy 223 ± 2 kJ/mol, reaction energy 43 ± 2 kJ/mol  (loss of water)
  C=NC(O)CNC   activation energy 239 ± 2 kJ/mol, reaction energy 40 ± 2 kJ/mol
  CN(C=N)CC=O.[H][H]   activation energy 242 ± 2 kJ/mol, reaction energy 108 ± 2 kJ/mol  (loss of hydrogen)
  CN1C=[NH+][CH-]C1.O   activation energy 277 ± 2 kJ/mol, reaction energy 197 ± 2 kJ/mol  (loss of water)
  CN1[CH-]C(O)[NH2+]C1   activation energy 340 ± 2 kJ/mol, reaction energy 288 ± 2 kJ/mol  (hydrogen shift)
# COC1(O)CN=CCO1
  COC(=O)C/N=C\CO   activation energy 168 ± 3 kJ/mol, reaction energy -12 ± 3 kJ/mol
  CO.O=C1CN=CCO1   activation energy 193 ± 3 kJ/mol, reaction energy 29 ± 3 kJ/mol  (loss of methanol)
  CO.OC1=CN=CCO1   activation energy 262 ± 3 kJ/mol, reaction energy 97 ± 3 kJ/mol  (loss of methanol)
  COC/C=N\CC(=O)O   activation energy 305 ± 3 kJ/mol, reaction energy -4 ± 3 kJ/mol
# CC1(S)CCS1.CC1CC=C1F
  C[C@@H]1CC[C@@]1(F)S[C@]1(C)CCS1   activation energy 181 ± 4 kJ/mol, reaction energy -116 ± 4 kJ/mol  (addition)
  C[C@@H]1C[C@@H](S[C@]2(C)CCS2)[C@@H]1F   activation energy 222 ± 9 kJ/mol, reaction energy -121 ± 4 kJ/mol  (addition)
# S/C(Br)=C/N=C1NN1
  N=C1N=CC(S)(Br)N1   activation energy 114 ± 2 kJ/mol, reaction energy -279 ± 2 kJ/mol  ([1,5] shift of a group)
  SC1(Br)C=NC12NN2   activation energy 179 ± 2 kJ/mol, reaction energy 4 ± 2 kJ/mol  (ring closure (ring of 4))
  Br.S=C=CN=C1NN1   activation energy 210 ± 2 kJ/mol, reaction energy 94 ± 2 kJ/mol  (loss of hydrogen bromide)
# CC=C=C(CC)CCC
  C=CC.CCC#CCC   activation energy 241 ± 2 kJ/mol, reaction energy 102 ± 2 kJ/mol  (loss of propene)
  C=C.CCC#CCCC   activation energy 244 ± 2 kJ/mol, reaction energy 112 ± 2 kJ/mol  (loss of ethylene)
  C/C=C/C1(CCC)CC1   activation energy 251 ± 9 kJ/mol, reaction energy -16 ± 2 kJ/mol